Easiest reactions found, calculated (gas phase, electronic energies; reactants and products apart; closed-shell steps only; from a machine-learned potential)

product, barrier, reaction energy (kJ/mol)

**C#N.CN(C)C1CS1**
CN(C)C1CSC=N1	91 ± 2	-110 ± 2


**BrC1CS1.NO**
ONCC(S)Br	156 ± 2	-82 ± 2
ONC(Br)CS	178 ± 2	-106 ± 2
NOC(Br)CS	189 ± 2	-88 ± 2


**CN(O)C(=O)O.O=C=C1CCS1**
CN(O)C(=O)OC(=O)C1CCS1	93 ± 4	-139 ± 4
CN(OC(=O)C1CCS1)C(=O)O	138 ± 4	-176 ± 4
CN(O)C(O)OC(=O)C1=CCS1	231 ± 4	-57 ± 4


**C=C1C=C(Cl)C(C)CN1**
CC1=NCC(C)C(Cl)=C1	271 ± 3	-12 ± 3
C=C1[CH-]C(Cl)=C(C)C[NH2+]1	274 ± 3	200 ± 3
C[C@H]1CNC2=C[C@@]1(Cl)C2	330 ± 3	257 ± 3
CC1=C[C@]2(Cl)C[C@@H]2CN1	331 ± 9	42 ± 3
C=C1NC[C@H]2C[C@@H]1[C@H]2Cl	342 ± 9	45 ± 3
C=C1C#CC(C)CN1.Cl	389 ± 3	309 ± 3
C=NC(=C)/C=C(/Cl)CC	455 ± 3	97 ± 3


**C[C@H]1C(=C=O)N2C[C@@]12N**
CC1C(=N)CNC1=C=O	238 ± 3	-135 ± 3


**CC(C)=C/N=C(\C)F**
CC1(C)C=NC1(C)F	188 ± 2	47 ± 2
C=C(C)[CH-]/[NH+]=C(\C)F	227 ± 2	174 ± 2


**CO[C@H]1CN=C2C[C@@]21Br**
[C-]#[N+]CC(OC)C(=C)Br	58 ± 3	-134 ± 3
CO[C@H]1CN2[C@]3(Br)C[C@]123	258 ± 9	96 ± 3


**CC[C@H](C)[C@@H](C)[SiH3]**
C/C=C(\C)CC.[SiH4]	310 ± 2	107 ± 2
CCC(C)CC[SiH3]	369 ± 2	-7 ± 2